Calculated barriers (gas phase, no zero-point energy; relative to separate molecules; from a machine-learned potential, ±0.6 kcal/mol)

reactant: C[NH2:3].C[S:1](=O)([SiH2]Cl)=[O:2]
product: C[S:1](=O)([SiH2]Cl)([OH:2])[NH:3]C
bonds: broken N3-H4; formed S1-N3, O2-H4
barrier: 54.4 kcal/mol